Lowest calculated barriers found (gas phase, no zero-point energy; reactants and products apart; closed-shell steps only)

{"reactant": "CCSC1=NS1.O=C=C1NC1Br", "reactions_kcal_mol": [{"product": "CCS[C@@]1(C(=O)C2=N[C@@H]2Br)NS1", "barrier": 14.3, "reaction_energy": -35.4, "error": 0.9, "type": "addition"}, {"product": "CCS[C@@]1(/C([O-])=C2\\N[C@H]2Br)N=[S+]1", "barrier": 23.5, "reaction_energy": 2.3, "error": 2.2, "type": "addition"}, {"product": "O=C(CCSC1=NS1)[C@@H]1N[C@H]1Br", "barrier": 58.0, "reaction_energy": -48.5, "error": 0.9, "type": "addition"}]}

---

{"reactant": "CO/C(CS)=C(/Cl)C=O", "reactions_kcal_mol": [{"product": "CO/C=C(/Cl)C(=O)CS", "barrier": 55.5, "reaction_energy": -1.3, "error": 0.6, "type": "[1,5] shift of a group"}, {"product": "COC(=C\\S)/C(Cl)=C\\O", "barrier": 57.0, "reaction_energy": 2.6, "error": 0.6, "type": "[1,5] hydrogen shift"}, {"product": "O/C=C(/Cl)C1(CS)CO1", "barrier": 63.7, "reaction_energy": 6.9, "error": 0.6}]}

---

{"reactant": "C#CC(=S)CO.N/C=C/[S+]1[BH2-]C1", "reactions_kcal_mol": [{"product": "C#CC(CO)SC(C=N)[S+]1[BH2-]C1", "barrier": 17.7, "reaction_energy": -14.9, "error": 0.8, "type": "addition"}, {"product": "C=C=C(CO)SC(C=N)[S+]1[BH2-]C1", "barrier": 19.6, "reaction_energy": -19.3, "error": 0.8, "type": "addition"}, {"product": "NC1C=C=C(CO)SC1[S+]1[BH2-]C1", "barrier": 22.3, "reaction_energy": -14.6, "error": 0.9, "type": "[4+2] cycloaddition"}, {"product": "C=C(C(=S)CO)C(C=N)[S+]1[BH2-]C1", "barrier": 28.0, "reaction_energy": -38.5, "error": 0.8, "type": "addition"}, {"product": "C#CC(=S)COC(N)C[S+]1[BH2-]C1", "barrier": 40.2, "reaction_energy": -12.2, "error": 0.8, "type": "addition"}]}

---

{"reactant": "S/C=C1\\C=NN=C(Cl)N1", "reactions_kcal_mol": [{"product": "SCc1cnnc(Cl)n1", "barrier": 58.2, "reaction_energy": -12.4, "error": 0.6, "type": "hydrogen shift"}, {"product": "[S-]/C=C1\\C=NNC(Cl)=[NH+]1", "barrier": 61.8, "reaction_energy": 17.2, "error": 0.6, "type": "[1,6] hydrogen shift"}, {"product": "S=CC1C=NN=C(Cl)N1", "barrier": 62.1, "reaction_energy": 9.3, "error": 0.6, "type": "[1,3] hydrogen shift"}, {"product": "S=CC1=CNN=C(Cl)N1", "barrier": 68.1, "reaction_energy": -3.6, "error": 0.7, "type": "[1,5] hydrogen shift"}, {"product": "Cl.S/C=C1\\C=NN=C=N1", "barrier": 69.8, "reaction_energy": 57.4, "error": 0.6, "type": "loss of hydrogen chloride"}, {"product": "S/C=C1/N=C(Cl)N2NC12", "barrier": 81.7, "reaction_energy": 22.2, "error": 0.7}]}

---

{"reactant": "C=C(CCS)/C(=N/O)NC", "reactions_kcal_mol": [{"product": "CN/C(NO)=C1\\CCSC1", "barrier": 34.1, "reaction_energy": 0.9, "error": 0.7}, {"product": "C=C1CCSC1(NC)NO", "barrier": 36.4, "reaction_energy": -1.0, "error": 0.7}, {"product": "C=C(C)/C(=N/O)NC.C=S", "barrier": 41.4, "reaction_energy": 29.9, "error": 0.7}, {"product": "CN/C(=N\\O)C1CCSC1", "barrier": 65.8, "reaction_energy": -14.3, "error": 0.7}]}

---

{"reactant": "F/C=C1/COC1(S)CF", "reactions_kcal_mol": [{"product": "OC/C(=C/F)C(=S)CF", "barrier": 33.7, "reaction_energy": -14.7, "error": 0.6}, {"product": "FCC1=C(C(F)S)CO1", "barrier": 47.8, "reaction_energy": 2.3, "error": 0.8, "type": "[1,3] shift of a group"}, {"product": "F.F/C=C1/COCC1=S", "barrier": 56.5, "reaction_energy": -10.6, "error": 0.6, "type": "loss of hydrogen fluoride"}, {"product": "C=C=CF.O=C(S)CF", "barrier": 68.9, "reaction_energy": 11.4, "error": 0.7, "type": "retro-[2+2] cycloaddition"}]}